Computed reactions, easiest found (gas phase, electronic energies; reactants and products apart; closed-shell steps only; machine-learned potential)

**CSCC(F)=C(C)C**

| product | barrier (eV) | reaction energy (eV) | kind |
|---|---|---|---|
| C=C(F)C(C)C.C=S | 1.93 ± 0.02 | 1.17 ± 0.02 |  |
| CSC=C=C(C)C.F | 3.05 ± 0.02 | 1.11 ± 0.02 | loss of hydrogen fluoride |


**CCC(=O)CC.N#CC1(F)CN1**

| product | barrier (eV) | reaction energy (eV) | kind |
|---|---|---|---|
| C/C=C(/CC)OC(=N)C1(F)CN1 | 1.49 ± 0.04 | -0.16 ± 0.04 | addition |
| CCC(=O)[C@@H](C)N[C@@](C)(F)C#N | 3.07 ± 0.09 | -1.76 ± 0.04 |  |
| CC.CCC(=O)N1CC1(F)C#N | 3.29 ± 0.04 | -0.23 ± 0.04 |  |
| CCC(=O)CCC(=N)C1(F)CN1 | 3.91 ± 0.09 | -0.64 ± 0.04 | addition |


**C/N=C1\C=C2C(OC)=C=NN21**

| product | barrier (eV) | reaction energy (eV) | kind |
|---|---|---|---|
| C/N=C1\C2/C(=C(/C#N)OC)N12 | 0.36 ± 0.09 | -1.85 ± 0.09 | [1,5] shift of a group |
| CN=C=CC1=NN=C=C1OC | 0.53 ± 0.09 | -0.39 ± 0.09 | ring opening |


**C=CC(=O)[C@@]1(Cl)C[C@@H]1C**

| product | barrier (eV) | reaction energy (eV) | kind |
|---|---|---|---|
| C=CC/C(Cl)=C(\O)C=C | 2.27 ± 0.09 | 0.21 ± 0.03 |  |
| C=C/C(O)=C(Cl)/C=C/C | 2.59 ± 0.03 | -0.03 ± 0.03 |  |
| C=C/C(O)=C(\Cl)C(=C)C | 2.73 ± 0.03 | 0.01 ± 0.03 |  |
| C=C=C(O)[C@@]1(Cl)C[C@@H]1C | 3.13 ± 0.03 | 1.19 ± 0.03 | [1,3] hydrogen shift |


**C=C=C(C)N(C)C#N**

| product | barrier (eV) | reaction energy (eV) | kind |
|---|---|---|---|
| CC#CCN=C=NC | 1.80 ± 0.02 | 0.34 ± 0.02 | [3,3] sigmatropic shift |
| C=NC#N.CC#CC | 2.30 ± 0.02 | 0.78 ± 0.02 |  |
| C=C=C=C.CN=C=N | 2.81 ± 0.03 | 1.51 ± 0.03 |  |
| C=C(C)/C(C)=N/C#N | 3.24 ± 0.02 | -1.28 ± 0.02 | [1,3] shift of a group |
| C=C=C(C)N1N=C1C | 3.42 ± 0.09 | 1.96 ± 0.02 |  |


**C=NN(BC)CCF**

| product | barrier (eV) | reaction energy (eV) | kind |
|---|---|---|---|
| C=[N+]=N[BH-](C)CCF | 2.45 ± 0.03 | 1.64 ± 0.02 | [1,2] shift of a group |
| C=CN(BC)N=C.F | 2.82 ± 0.02 | 0.50 ± 0.02 | loss of hydrogen fluoride |
| C#N.CBNCCF | 3.22 ± 0.03 | -0.77 ± 0.02 | loss of hydrogen cyanide |
| [CH]NN(BC)CCF | 3.52 ± 0.02 | 1.69 ± 0.02 | [1,2] hydrogen shift |


**CCCC[C@@](N)(F)[C@H](O)OC**

| product | barrier (eV) | reaction energy (eV) | kind |
|---|---|---|---|
| CCCCC(=N)C(O)OC.F | 2.25 ± 0.03 | 0.82 ± 0.03 | loss of hydrogen fluoride |
| CCCCC(N)(F)C=O.CO | 2.43 ± 0.03 | 0.86 ± 0.03 | loss of methanol |
| CCCC.COC(O)C(=N)F | 4.75 ± 0.03 | 0.97 ± 0.03 |  |


**[BH3-]/[O+]=C/CCOC**

| product | barrier (eV) | reaction energy (eV) | kind |
|---|---|---|---|
| [BH3-][OH+]/C=C/COC | 3.21 ± 0.02 | 0.58 ± 0.02 | [1,3] hydrogen shift |


**CC(O)=C=COCC=O**

| product | barrier (eV) | reaction energy (eV) | kind |
|---|---|---|---|
| CC(=O)/C=C/OCC=O | 1.60 ± 0.02 | -1.16 ± 0.02 | [1,3] hydrogen shift |
| CC(=O)/C=C\OCC=O | 1.92 ± 0.02 | -1.02 ± 0.02 | [1,3] hydrogen shift |
| C=CO/C(C=O)=C(/C)O | 1.95 ± 0.02 | -0.93 ± 0.02 | [3,3] sigmatropic shift |
| C/C(O)=C(\C=O)CC=O | 2.67 ± 0.02 | -1.88 ± 0.02 | [1,3] shift of a group |
| C=C=C=COCC=O.O | 3.73 ± 0.02 | 1.04 ± 0.02 | loss of water |
| C.O=C=C=COCC=O | 4.14 ± 0.02 | 0.28 ± 0.02 | loss of methane |


**C=C(C)CN.O=NC1=C(F)C1**

| product | barrier (eV) | reaction energy (eV) | kind |
|---|---|---|---|
| C=C(C)CNC1(F)C/C1=N/O | 0.00 ± 0.03 | -2.63 ± 0.03 | addition |
| C[C@@]1(CN)C[C@@]2(F)CC2=NO1 | 0.55 ± 0.03 | -2.70 ± 0.03 | [4+2] cycloaddition |
| C/C(=C\N)CN(O)C1=C(F)C1 | 0.85 ± 0.03 | -1.42 ± 0.03 | addition |


**CC(O)C(C)(C)/N=N\ON**

| product | barrier (eV) | reaction energy (eV) | kind |
|---|---|---|---|
| CC(C)=NNON.CC=O | 2.22 ± 0.03 | 0.96 ± 0.03 | loss of acetaldehyde |
| C=CC(C)(C)/N=N\ON.O | 3.15 ± 0.03 | 0.77 ± 0.03 | loss of water |


**CC(O)(CO)C(=C=O)C(=O)F**

| product | barrier (eV) | reaction energy (eV) | kind |
|---|---|---|---|
| CC1(O)COC(=O)C1=C=O.F | 1.87 ± 0.03 | 0.15 ± 0.03 | loss of hydrogen fluoride |
| CC1(O)COC(O)=C1C(=O)F | 1.95 ± 0.03 | -0.67 ± 0.03 |  |
| C[C@@]1(O)COC(=O)[C@@H]1C(=O)F | 2.35 ± 0.03 | -0.87 ± 0.03 |  |
| C/C(O)=C/O.O=C=C=C(O)F | 2.63 ± 0.03 | 2.25 ± 0.03 |  |
| CC(=O)CO.O=C=CC(=O)F | 2.89 ± 0.03 | 0.55 ± 0.03 |  |
| C=O.CC(O)C(=C=O)C(=O)F | 4.27 ± 0.04 | 1.02 ± 0.03 | loss of formaldehyde |